Calculated barriers (electronic energies, gas phase; relative to separate molecules; closed-shell steps only)

**C[C@H](P)[C@H](C)Cl.O=C1N=CCO1**

| product | barrier (kJ/mol) |
|---|---|
| C[C@H](Cl)[C@H](C)P[C@]1(O)N=CCO1 | 202 ± 4 |
| C[C@H](Cl)[C@H](C)P/N=C/COC=O | 292 ± 4 |

---

**CCC(C)C1COC1**

| product | barrier (kJ/mol) |
|---|---|
| C=CC(C)CC.C=O | 289 ± 1 |
| C=C(CO)C(C)CC | 376 ± 1 |